Calculated reactions (gas phase, no zero-point energy; closed-shell steps only; machine-learned potential)

reaction, barrier (kcal/mol)
C/C=C(C)/C(O)=C/CC >> C/C=C(\C)C(=O)CCC  59.8 ± 0.4
C/C=C(C)/C(O)=C/CC >> C=C/C(C)=C(/O)CCC  73.6 ± 0.4
C[C@H]1C(=N)[C@H]1N=O >> CC(C#N)/C=N/O  19.7 ± 0.5
C[C@H]1C(=N)[C@H]1N=O >> C=CC(=N)/C=N\O  21.8 ± 0.5
C[C@H]1C(=N)[C@H]1N=O >> C/C=C(\[NH-])C=[N+]=O  25.6 ± 2.2
C[C@H]1C(=N)[C@H]1N=O >> C=CC(=N)/C=N/O  41.9 ± 0.6
C[C@H]1C(=N)[C@H]1N=O >> CC1C(=N)/C1=N\O  55.3 ± 0.5
N#C[C@H]1B=[NH+][C@@H]1C1=NC[N-]O1 >> C=NOB1N[C@H](C#N)[C@H]1C#N  43.6 ± 2.1